Calculated reactions (electronic energies, gas phase; closed-shell steps only; machine-learned potential)

Reactant: NC(Cl)NC1CC=CC1
Product: N/C=[NH+]/C1CC=CC1.[Cl-]
Barrier: 8 ± 1 kcal/mol

Reactant: NC(Cl)NC1CC=CC1
Product: N/C=[NH+]\C1CC=CC1.[Cl-]
Barrier: 9 ± 1 kcal/mol

Reactant: NC(Cl)NC1CC=CC1
Product: Cl.N/C=N/C1CC=CC1
Barrier: 51 ± 1 kcal/mol

Reactant: NC(Cl)NC1CC=CC1
Product: Cl.N=CNC1CC=CC1
Barrier: 54 ± 1 kcal/mol

Reactant: NC(Cl)NC1CC=CC1
Product: C1=CCC=C1.NC(N)Cl
Barrier: 72 ± 1 kcal/mol

Reactant: ClCCC1CS1
Product: S/C=C\CCCl
Barrier: 57 ± 2 kcal/mol

Reactant: ClCCC1CS1
Product: S/C=C/CCCl
Barrier: 58 ± 2 kcal/mol

Reactant: ClCCC1CS1
Product: SC/C=C/CCl
Barrier: 60 ± 1 kcal/mol

Reactant: ClCCC1CS1
Product: C=C(S)CCCl
Barrier: 61 ± 2 kcal/mol

Reactant: ClCCC1CS1
Product: C=CC1CS1.Cl
Barrier: 62 ± 1 kcal/mol

Reactant: C[SiH](C=C=CF)CN
Product: C[Si@@H]1C=[C-][C@@H](F)[NH2+]C1
Barrier: 36 ± 1 kcal/mol

Reactant: C[SiH](C=C=CF)CN
Product: C#CCF.C=[SiH]CN
Barrier: 60 ± 1 kcal/mol

Reactant: C[SiH](C=C=CF)CN
Product: C[Si]1(CN)C/C1=C\F
Barrier: 69 ± 2 kcal/mol

Reactant: CCSCO/N=C\CO
Product: CCSC=O.N=CCO
Barrier: 59 ± 2 kcal/mol

Reactant: CCSCO/N=C\CO
Product: C=S.CCO/N=C\CO
Barrier: 78 ± 1 kcal/mol

Reactant: CCSCO/N=C\CO
Product: CCSCONC1CO1
Barrier: 83 ± 1 kcal/mol

Reactant: CC[C@@]1(F)CC[C@@]1(C)Cl
Product: C=C(Cl)CCC(F)CC
Barrier: 66 ± 2 kcal/mol

Reactant: CC[C@@]1(F)CC[C@@]1(C)Cl
Product: C=C(Cl)C(F)(CC)CC
Barrier: 74 ± 2 kcal/mol

Reactant: CC[Si@@]1(Cl)OCC[C@@H]1Cl
Product: CCC1CCO[Si]1(Cl)Cl
Barrier: 58 ± 1 kcal/mol

Reactant: CC[Si@@]1(Cl)OCC[C@@H]1Cl
Product: CC[Si]1(Cl)C=CCO1.Cl
Barrier: 60 ± 1 kcal/mol

Reactant: CC[Si@@]1(Cl)OCC[C@@H]1Cl
Product: CC[Si@]1(Cl)C[C@@H](Cl)CO1
Barrier: 71 ± 1 kcal/mol

Reactant: CC[Si@@]1(Cl)OCC[C@@H]1Cl
Product: C[CH-][Si@@]1(Cl)[OH+]CC[C@@H]1Cl
Barrier: 77 ± 1 kcal/mol

Reactant: CC[Si@@]1(Cl)OCC[C@@H]1Cl
Product: CC[Si@H](Cl)[C@@H](Cl)CC=O
Barrier: 78 ± 1 kcal/mol

Reactant: CC[Si@@]1(Cl)OCC[C@@H]1Cl
Product: C=C[C@H](Cl)[Si@@](O)(Cl)CC
Barrier: 79 ± 1 kcal/mol